Isomers by computed energy, kcal/mol (gas phase, no zero-point energy; best shapes found; from a machine-learned potential, ±0.6 kcal/mol)

isomer,energy
C/C(=C\C=N)C(=N)N,0
C/C(=C/C=N)C(=N)N,2
CC1(C(=N)N)C=CN1,18
C[C@]12N=C[C@H]1N[C@@H]2N,35
CC1(C(N)=[NH2+])C=C[N-]1,50